[1,2] shift of a group: 10 computed examples (electronic energies, gas phase; closed-shell steps only)

(barrier; kcal/mol)
CC[SiH2]C(C)(F)N=O>>CC[SiH2]/[N+]([O-])=C(\C)F  17.8 ± 0.6
COP(C)(=O)OC[N+](=O)[O-]>>COP(C)(=O)OCON=O  58.2 ± 0.7
CC(C)(N)C#CP>>C/C(N)=C(\C)C#[PH2]  67.0 ± 0.5
COC1(Cl)BN1>>COC1=[NH+][BH-]1Cl  14.9 ± 0.4
COP(=O)(Cc1ccc([N+](=O)[O-])cc1)OC>>COP(=O)(Cc1ccc(ON=O)cc1)OC  65.2 ± 1.1
CCC(C)N(O)PO>>CCC(C)N=[PH](O)O  42.7 ± 2.1
CB(C)C[N+](=O)[O-]>>CB(C)CON=O  67.0 ± 0.5
CC1=N[C]C(F)O1>>Cc1nc(F)co1  33.0 ± 0.6
CP1[C@@H](F)SC[C@@]1(Cl)CF>>CP1(F)=CSCC1(Cl)CF  49.6 ± 0.8
NBCN=O>>C=[N+]([O-])BN  20.9 ± 0.3